Loss of ketene: 4 computed examples (gas phase, no zero-point energy; products apart; closed-shell steps only; from a machine-learned potential, ±0.7 kcal/mol)

barrier, reaction energy in kcal/mol
CC(=O)C(C)(O)C#CS | C=C=O.CC(O)=C=CS | 69.9 | +25.6
C#COC(C)(O)C(=S)C=N | C=C(O)C(=S)C=N.C=C=O | 21.5 | -17.6
C#CCC(=C)C(C)OC#C | C#CCC(=C)C=C.C=C=O | 30.0 | -17.8
C#COC(C)(O)C(=S)C=N | C=C=O.CC(=O)C(=S)C=N | 22.2 | -22.1